[R]CCCCl: calculated barriers for 9 substituents R (gas phase, electronic energies; closed-shell steps only; lowest routes found; machine-learned potential, ±1.8 kJ/mol)

R = ethyl: CCCCCCl → CCCC(C)Cl

| R | barrier relative to R = H (kJ/mol) | reaction energy (kJ/mol) |
|---|---|---|
| dihydroxyboryl | -37 | -14 |
| hydroxy | -24 | -14 |
| amino | -6 | -13 |
| ethyl | -4 | -13 |
| H | 0 | -12 |
| dimethylphosphino | +1 | -9 |
| methoxycarbonyl | +9 | -5 |
| formyl | +16 | -4 |
| fluoro | +23 | -6 |
(R = H: 301 kJ/mol)